Easiest reactions found, calculated (gas phase, electronic energies; products apart; closed-shell steps only; from a machine-learned potential)

Reactant: COC(O)(CF)Cc1ccncc1
Product: CO.O=C(CF)Cc1ccncc1
Barrier: 200 ± 4 kJ/mol
Reaction energy: 56 ± 4 kJ/mol

Reactant: COC(O)(CF)Cc1ccncc1
Product: CO/C(=C/c1ccncc1)CF.O
Barrier: 291 ± 4 kJ/mol
Reaction energy: 66 ± 4 kJ/mol

Reactant: COC(O)(CF)Cc1ccncc1
Product: COC(=O)CF.Cc1ccncc1
Barrier: 323 ± 4 kJ/mol
Reaction energy: 0 ± 4 kJ/mol

Reactant: COC(O)(CF)Cc1ccncc1
Product: CO[C@@]1(CF)CC2=CC=NC[C@@H]2O1
Barrier: 386 ± 4 kJ/mol
Reaction energy: 99 ± 4 kJ/mol

* * *

Reactant: COC(O)CCc1ccccc1
Product: CO[C@@]1(O)CCC2=CCC=C[C@@H]21
Barrier: 415 ± 9 kJ/mol
Reaction energy: 71 ± 2 kJ/mol

* * *

Reactant: COCC(O)(OC)C(C)=O
Product: CO.COCC(=O)C(C)=O
Barrier: 204 ± 2 kJ/mol
Reaction energy: 72 ± 2 kJ/mol

Reactant: COCC(O)(OC)C(C)=O
Product: COC[C@@]1(OC)O[C@@]1(C)O
Barrier: 212 ± 2 kJ/mol
Reaction energy: 74 ± 2 kJ/mol

Reactant: COCC(O)(OC)C(C)=O
Product: C=O.COC/C(O)=C(/C)O
Barrier: 252 ± 2 kJ/mol
Reaction energy: 124 ± 2 kJ/mol

Reactant: COCC(O)(OC)C(C)=O
Product: C=O.COC/C(O)=C(\C)O
Barrier: 260 ± 2 kJ/mol
Reaction energy: 106 ± 2 kJ/mol

Reactant: COCC(O)(OC)C(C)=O
Product: C=C(O)C(O)(COC)OC
Barrier: 327 ± 2 kJ/mol
Reaction energy: 44 ± 2 kJ/mol

Reactant: COCC(O)(OC)C(C)=O
Product: CO.CO/C=C(/O)C(C)=O
Barrier: 336 ± 2 kJ/mol
Reaction energy: 75 ± 2 kJ/mol

* * *

Reactant: CCC(O)(CC(F)(F)F)OC
Product: CCC(=O)CC(F)(F)F.CO
Barrier: 180 ± 3 kJ/mol
Reaction energy: 47 ± 3 kJ/mol

Reactant: CCC(O)(CC(F)(F)F)OC
Product: CC/C(=C/C(F)(F)F)OC.O
Barrier: 276 ± 3 kJ/mol
Reaction energy: 89 ± 3 kJ/mol

Reactant: CCC(O)(CC(F)(F)F)OC
Product: CC(F)(F)F.CCC(=O)OC
Barrier: 297 ± 3 kJ/mol
Reaction energy: -30 ± 3 kJ/mol

Reactant: CCC(O)(CC(F)(F)F)OC
Product: CC.COC(=O)CC(F)(F)F
Barrier: 344 ± 3 kJ/mol
Reaction energy: -5 ± 3 kJ/mol

* * *

Reactant: C=CC(O)(Cc1ccccc1)OC
Product: C=C.COC(=O)Cc1ccccc1
Barrier: 352 ± 2 kJ/mol
Reaction energy: 3 ± 2 kJ/mol

Reactant: C=CC(O)(Cc1ccccc1)OC
Product: C=C[C@@]1(OC)C[C@H]2C=CC=C[C@@H]2O1
Barrier: 402 ± 2 kJ/mol
Reaction energy: 142 ± 2 kJ/mol

Reactant: C=CC(O)(Cc1ccccc1)OC
Product: CO[C@@]1(O)CC[C@H]2C=CC=C=C2C1
Barrier: 501 ± 9 kJ/mol
Reaction energy: 237 ± 2 kJ/mol

* * *

Reactant: COC(O)(CO)OC(C)=O
Product: CC(=O)O.COC(=O)CO
Barrier: 84 ± 2 kJ/mol
Reaction energy: -10 ± 2 kJ/mol

Reactant: COC(O)(CO)OC(C)=O
Product: CC(=O)O.CO/C(O)=C/O
Barrier: 151 ± 2 kJ/mol
Reaction energy: 108 ± 2 kJ/mol

Reactant: COC(O)(CO)OC(C)=O
Product: COC(O)(O)COC(C)=O
Barrier: 240 ± 2 kJ/mol
Reaction energy: -11 ± 2 kJ/mol

* * *

Reactant: COC(C)(O)c1ccc(Cl)cc1
Product: CC(=O)c1ccc(Cl)cc1.CO
Barrier: 188 ± 4 kJ/mol
Reaction energy: 39 ± 4 kJ/mol

Reactant: COC(C)(O)c1ccc(Cl)cc1
Product: COC(C)=O.Clc1ccccc1
Barrier: 328 ± 4 kJ/mol
Reaction energy: -7 ± 4 kJ/mol

Reactant: COC(C)(O)c1ccc(Cl)cc1
Product: C.COC(=O)c1ccc(Cl)cc1
Barrier: 334 ± 4 kJ/mol
Reaction energy: -26 ± 4 kJ/mol

* * *

Reactant: COC(O)(CS(C)=O)N(C)C
Product: CN(C)C(=O)CS(C)=O.CO
Barrier: 139 ± 3 kJ/mol
Reaction energy: -6 ± 3 kJ/mol

Reactant: COC(O)(CS(C)=O)N(C)C
Product: COC(=O)N(C)C.[CH2-][S+](C)O
Barrier: 145 ± 3 kJ/mol
Reaction energy: 76 ± 3 kJ/mol

Reactant: COC(O)(CS(C)=O)N(C)C
Product: CNC.COC(=O)CS(C)=O
Barrier: 150 ± 3 kJ/mol
Reaction energy: 9 ± 3 kJ/mol

Reactant: COC(O)(CS(C)=O)N(C)C
Product: COC1(N(C)C)CO1.CSO
Barrier: 292 ± 3 kJ/mol
Reaction energy: 153 ± 3 kJ/mol